Calculated relative energies of isomers, kJ/mol (gas phase, electronic energies; best shapes found; ±2 kJ/mol)

CCC/C(Br)=C/[SiH3]  0
CCC/C=C(/[SiH3])Br  3
CCCC1(Br)C[SiH2]1  50

---

C/C=C(/C=S)C(C)F  0
CCC(=C=S)C(C)F  21
C[C@H]1C(S)=C1[C@H](C)F  137

---

C/C([O-])=C/[S+]=N  0
CC1=CSNO1  107
CC1[C]SNO1  258

---

C[Si](C)(C)[C@H]1NC(=O)[C@@H]1[C@@H]1CO1  0
C[Si](C)(C)[C@H]1N=C(O)[C@@H]1[C@@H]1CO1  65
C[Si](C)(C)[C@@H](N)C(=C=O)[C@@H]1CO1  78

---

CCC(C)N(S)C(C)=O  0
CCC(CC(C)=O)NS  43
CC[C@H]1C[C@@](C)(O)N1S  74

---

C=C(CN)CN(C)[SiH3]  0
CNC/C(=C\[SiH3])CN  38
CN1CC1(CN)C[SiH3]  81
CNCC1(CN)C[SiH2]1  83
C=C([CH-][SiH2][NH2+]C)CN  83
C[NH+]1CC(CN)[CH-][SiH2]1  121